Lowest calculated barriers found (gas phase, electronic energies; relative to separate molecules; products apart, ions in contact; closed-shell steps only)

product, barrier, reaction energy (kcal/mol)

# C[C@H]1C[C@@H](O)C(Cl)=C1Cl
C[C@H]1C[C@@H]2[C@@]1(Cl)[C@@]2(O)Cl	76.6 ± 2.1	32.8 ± 0.6
C[C@H]1C[C@H]2O[C@@]2(Cl)[C@@H]1Cl	77.3 ± 0.6	15.0 ± 0.6
CC1CC(=O)C=C1Cl.Cl	79.4 ± 2.1	-1.3 ± 0.6
C[C@H]1C[C@H]2O[C@]1(Cl)[C@H]2Cl	80.8 ± 2.1	15.7 ± 0.6
CC(CC=O)/C(Cl)=C/Cl	86.9 ± 0.7	10.5 ± 0.6
O[C@@H]1C[C@@H]2C[C@]2(Cl)[C@H]1Cl	88.2 ± 2.1	15.7 ± 0.6
CC(C)/C(Cl)=C(/Cl)C=O	89.7 ± 0.6	10.5 ± 0.6

# O=CC1=CCO1
C=CC(=O)C=O	27.9 ± 0.3	-25.2 ± 0.2
O/C=C1/C=CO1	74.0 ± 0.2	8.4 ± 0.3
C=CC(O)=C=O	75.0 ± 0.7	-9.2 ± 0.2
C#CC=O.C=O	78.0 ± 0.3	23.0 ± 0.2

# C=CNPC
C=P.CC=N	47.6 ± 0.3	30.8 ± 0.3
C/C=N/PC	64.3 ± 0.4	-0.3 ± 0.4
CC/C=[NH+]\[PH-]	69.4 ± 0.5	19.5 ± 0.4
C=C/N=P/C.[H][H]	86.5 ± 0.4	35.2 ± 0.4

# NOCN1CO1
NOCNC=O	35.9 ± 2.1	-68.9 ± 0.4
C=NCO[NH2+][O-]	38.9 ± 0.4	-2.0 ± 0.4
C=[N+]([O-])CON	43.3 ± 0.4	-9.6 ± 0.4
NO/C=N/CO	46.5 ± 2.0	-53.0 ± 0.4
C=NC[O-].[NH2+]=O	48.0 ± 2.0	27.9 ± 2.0
C=O.N=CON	49.3 ± 0.4	-37.3 ± 0.4
NO/C=N\CO	51.6 ± 2.0	-48.6 ± 0.4

# NC1(CO)CN1.O=NC1OCS1
NC1(CO)C[NH+]1COC([S-])N=O	32.2 ± 0.8	-8.7 ± 0.9

# NC/C=C/C(O)P
NC/C=C/C=P.O	51.5 ± 0.5	3.6 ± 0.5
NC/C=C/C=O.P	54.0 ± 0.5	8.1 ± 0.5
NCCC(P)C=O	66.3 ± 0.5	-13.8 ± 0.5
NCC=C=CP.O	79.2 ± 0.5	19.1 ± 0.5
C=CC(O)P.C=N	105.5 ± 0.5	22.3 ± 0.5

# CCC1C=NO1
CC/C=C/N=O	34.4 ± 0.5	0.3 ± 0.4
C#N.CCC=O	38.0 ± 2.0	-37.0 ± 0.4
C1=CON1.C=C	66.7 ± 0.4	42.8 ± 0.4

# C/N=C(/C)N(C)C
C=C(NC)N(C)C	56.6 ± 0.5	2.4 ± 0.5
C=C=NC.CNC	69.5 ± 0.5	31.9 ± 0.5
C.C=N/C(C)=N/C	72.2 ± 0.5	11.7 ± 0.5
C/C=N/C.C=NC	83.8 ± 0.5	18.9 ± 0.5